Lowest calculated barriers found (gas phase, electronic energies; products apart; closed-shell steps only)

From C/C=C1\C[C@@H](C)[C@@]1(C)N
→ C/C=C\CC(C)C(C)=N: Ea = 75.7 ± 2.1 kcal/mol, reaction energy -6.7 ± 0.6 kcal/mol
From CCC(C)(C)NC=N
→ C=C(C)CC.N=CN: Ea = 54.2 ± 0.6 kcal/mol, reaction energy 19.4 ± 0.6 kcal/mol
→ CC=C(C)C.N=CN: Ea = 56.1 ± 0.6 kcal/mol, reaction energy 18.4 ± 0.6 kcal/mol
→ C#N.CCC(C)(C)N: Ea = 65.8 ± 0.6 kcal/mol, reaction energy 15.4 ± 0.6 kcal/mol
→ CCC(C)C.N=C=N: Ea = 91.3 ± 2.1 kcal/mol, reaction energy 16.3 ± 0.6 kcal/mol
→ CC.CC(C)=NC=N: Ea = 95.9 ± 0.6 kcal/mol, reaction energy 21.7 ± 0.6 kcal/mol
→ C.CC/C(C)=N/C=N: Ea = 100.9 ± 0.6 kcal/mol, reaction energy 19.6 ± 0.6 kcal/mol
→ CC=N.CCC(C)=N: Ea = 104.7 ± 0.6 kcal/mol, reaction energy 21.8 ± 0.6 kcal/mol
From CC1=CC(Br)(PCO)N=C1C
→ CC1=C(C)C(PCO)C(Br)=N1: Ea = 26.9 ± 0.8 kcal/mol, reaction energy 1.6 ± 0.8 kcal/mol
→ CC1=CC(=[PH](Br)CO)N=C1C: Ea = 40.6 ± 2.2 kcal/mol, reaction energy -8.1 ± 0.8 kcal/mol
→ C=O.CC1=C(C)C(Br)C(=P)N1: Ea = 41.7 ± 0.8 kcal/mol, reaction energy 20.4 ± 0.8 kcal/mol
→ CC1=C[C@@]2(Br)N[C@]1(C)OCP2: Ea = 42.9 ± 0.8 kcal/mol, reaction energy 0.6 ± 0.8 kcal/mol
→ C=PC1(Br)C=C(C)C(C)=N1.O: Ea = 43.0 ± 0.8 kcal/mol, reaction energy 10.7 ± 0.8 kcal/mol
→ CC1=NC(Br)=CC1C.OC=P: Ea = 48.2 ± 0.8 kcal/mol, reaction energy 26.0 ± 0.8 kcal/mol
→ CC1=N[C@@]2(Br)PCO[C@H]2[C@@H]1C: Ea = 57.0 ± 0.8 kcal/mol, reaction energy -7.4 ± 0.8 kcal/mol